Calculated reactions (electronic energies, gas phase; products apart; from a machine-learned potential, ±0.7 kcal/mol)

C=C[N:1]1C(F)=C=[CH:4][CH2:3][C:2]1=O>>C=C/[N:1]=C(\F)C#[CH:4].O=[C:2]=[CH2:3]
broken N1-C2, C3-C4
barrier 54.2 kcal/mol   ΔE = +24.3 kcal/mol

C=C[N:1]1[C:2](=O)[CH2:3]C=C=[C:4]1F>>C=C[N:1]=[C:2]=O.F[C:4]#CC=[CH2:3]
broken N1-C4, C2-C3
barrier 60.7 kcal/mol   ΔE = +24.9 kcal/mol

O=C1CC=[C:4]=C(F)[N:3]1[CH:2]=[CH2:1]>>O=C1CC=[CH:4]C(F)=[N:3]1.[CH:1]#[CH:2]
broken C1-H5, C2-N3; formed C4-H5
barrier 67.5 kcal/mol   ΔE = -6.2 kcal/mol

C=CN1C(F)=C=C[CH2:2]C1=[O:1]>>C=CN1C(F)=C=C[CH:2]=C1[OH:1]
broken C2-H3; formed O1-H3
barrier 69.8 kcal/mol   ΔE = +7.8 kcal/mol

C=C[N:1]1C(=[O:2])C[CH:3]=C=[C:4]1F>>C=C/[N:1]=C1/C[CH:3](C#[C:4]F)[O:2]1
broken N1-C4; formed O2-C3
barrier 83.9 kcal/mol   ΔE = +29.6 kcal/mol